Computed reactions, easiest found (electronic energies, gas phase; products apart; closed-shell steps only)

reaction, barrier, reaction energy (kcal/mol)
CC(C)(CF)C1C=NO1>>CC(C)(/C=C/N=O)CF  35 ± 1  2 ± 1
CC(C)(CF)C1C=NO1>>C#N.CC(C)(C=O)CF  39 ± 2  -35 ± 1
CC(C)(CF)C1C=NO1>>C1=CON1.CC(C)=CF  69 ± 1  40 ± 1
CC(C)(CF)C1C=NO1>>[C-]#[N+]OCC(C)(C)CF  80 ± 1  19 ± 1
CC1(O)CC(=S)CS1>>C=C(S)CSC(C)=O  45 ± 1  4 ± 1
CC1(O)CC(=S)CS1>>CC(=O)CC(=S)CS  46 ± 1  7 ± 1
CC1(O)CC(=S)CS1>>CC1=CC(=S)CS1.O  55 ± 1  3 ± 1
CC1(O)CC(=S)CS1>>C=C(S)CSC(=C)O  57 ± 1  25 ± 1
CC1(O)CC(=S)CS1>>CC1(O)CC(S)=CS1  60 ± 1  2 ± 1
CC1(O)CC(=S)CS1>>CC1(O)C=C(S)CS1  61 ± 1  2 ± 1
CC1(O)CC(=S)CS1>>C.O=C1CC(=S)CS1  88 ± 1  5 ± 1
C=C[C@@H]1[SiH2]C[C@H](O)[C@@H]1Br>>C=C[C@@H]1[SiH2]C=C[C@@H]1Br.O  72 ± 1  14 ± 1
C=C[C@@H]1[SiH2]C[C@H](O)[C@@H]1Br>>Br[C@H]1[C@@H]2C[SiH2][C@H]1CCO2  79 ± 1  -7 ± 1
C=C[C@@H]1[SiH2]C[C@H](O)[C@@H]1Br>>C=C[C@H]([SiH2]C)[C@@H](Br)C=O  85 ± 1  8 ± 1
C=C[C@@H]1[SiH2]C[C@H](O)[C@@H]1Br>>C=C[C@@H]1[SiH2]C[C@H]([OH2+])[C-]1Br  86 ± 1  85 ± 1
C=C[C@@H]1[SiH2]C[C@H](O)[C@@H]1Br>>C=CC(CBr)[SiH2]CC=O  90 ± 1  5 ± 1